Addition, calculated (electronic energies, gas phase; relative to separate molecules; closed-shell steps only; ±3 kJ/mol)

(barrier, reaction energy; kJ/mol)
C=C(BC)CC.O/C=C1/CCS1>>C=C(CC)B(C)[C@@H](O)[C@H]1CCS1  26  -107
N=C(N)C=O.O=C1COOC1>>N/C(C=O)=N\C1(O)COOC1  108  -67
CC(=S)SN.OC/N=C/Cl>>C[C@@H](SN)S[C@@H](Cl)/N=C\O  119  -68
CC1=C(C)C1O.NC/C=N\F>>C=C1[C@@H](O)[C@]1(C)[C@@H](CN)NF  171  -72
C#CC(S)PO.O=CSC#CBr>>C#CC(S)P(O)OCSC#CBr  179  -130
CC(P)CBr.CC1=NONC1>>C[C@@H](CBr)P[C@]1(C)CNON1  221  -29
CC1(F)CSC1.FC1=C2CC12Br>>C[C@@]1(F)CS[C@@H]1[C@@]1(F)[C@@H]2C[C@@]21Br  290  -234
C=C/N=C/CO.NCCCNBr>>C[C@@H](/N=C/CO)[C@H](CN)CNBr  389  -76